Computed reactions, easiest found (gas phase, electronic energies; products apart; machine-learned potential)

product, barrier, reaction energy (kcal/mol)

Start: FCOC1(CCl)C=NO1
O=N/C=C(\CCl)OCF	31 ± 1	4 ± 1
C#N.O=C(CCl)OCF	42 ± 2	-49 ± 1
ClCC1=CNO1.O=CF	60 ± 1	14 ± 1
Cl/C=C1\C=NO1.OCF	78 ± 1	27 ± 1
O=NC(CF)C(=O)CCl	79 ± 1	-3 ± 1
[C-]#[N+]OC(CCl)OCF	84 ± 1	21 ± 1

* * *

Start: CC(=O)NC1[C@@H]2CCC[C@@H]12
CC(=N)OC1C=CCCC1	34 ± 1	-50 ± 1